Calculated reactions, lowest barriers found (gas phase, no zero-point energy; products apart; ±0.02 eV)

C/C(=C\C(C)O)CS
1. C[C@H](O)C[C@]1(C)CS1; barrier 2.27 eV; energy change -0.19 eV
2. C=C(C)CS.CC=O; barrier 3.71 eV; energy change +0.60 eV  (loss of acetaldehyde)